Ring opening: 6 computed examples (gas phase, no zero-point energy; closed-shell steps only)

(barrier; kcal/mol)
C1=C2NCC2C1>>C=CC1=CCN1  22.8 ± 0.4
C=C1C=C2CN=C(C1)O2>>C=C1C=C([O-])C[N+]#CC1  24.0 ± 0.6
C#CC1=CC(C)O1>>C#CC(=O)/C=C/C  25.7 ± 0.3
CC(=O)C1=C(C)CO1>>C=C(C)C(=O)C(C)=O  30.1 ± 0.3
OC1N=CSN1>>N=[S+][CH-]/N=C\O  35.2 ± 0.4
C#CC1(C(C)=N)NO1>>C#C/C(=[NH+]\[O-])C(C)=N  43.6 ± 2.1